Calculated reaction path (gas phase, electronic energies; machine-learned potential, ±2 kJ/mol)

CC1(Cl)OCOC1=S → C=C1OCOC1=S.Cl (loss of hydrogen chloride)

Reactant (Å):
C 0.051 1.765 -0.332
C 0.152 0.256 -0.346
Cl 0.961 -0.326 -1.876
O -1.105 -0.333 -0.237
C -0.877 -1.636 0.224
O 0.276 -1.549 1.071
C 0.929 -0.416 0.784
S 2.261 0.099 1.526
H -1.001 2.037 -0.287
H 0.495 2.194 -1.222
H 0.567 2.155 0.541
H -0.649 -2.316 -0.595
H -1.725 -1.961 0.816

Transition state (Å), 161 kJ/mol above it:
C -0.018 1.760 -0.252
C -0.189 0.477 0.283
Cl 1.005 -0.300 -2.170
O -1.212 -0.267 0.020
C -0.798 -1.639 0.183
O 0.336 -1.585 1.017
C 0.827 -0.331 1.000
S 2.169 0.190 1.711
H -0.912 2.250 -0.612
H 0.513 1.223 -1.216
H 0.725 2.367 0.246
H -0.516 -1.987 -0.813
H -1.594 -2.191 0.668

Product (Å), at +50 kJ/mol:
C -0.182 1.888 0.093
C -0.223 0.581 0.349
Cl 1.145 -0.424 -2.645
O -1.240 -0.244 -0.028
C -0.833 -1.572 0.219
O 0.342 -1.503 1.022
C 0.781 -0.232 1.063
S 2.148 0.239 1.779
H -0.979 2.377 -0.443
H 0.912 0.567 -1.868
H 0.656 2.454 0.469
H -0.585 -2.069 -0.717
H -1.607 -2.095 0.772

Changing bonds at start, saddle and product (Å; atoms numbered as listed): C1–H10 1.08, 1.23, 2.61; C2–Cl3 1.82, 2.84, 3.44; Cl3–H10 2.65, 1.86, 1.28